Easiest computed reactions found for O=S(=O)(Cl)CCc1ccccc1, by partner (electronic energies, gas phase; relative to the pair in contact; products in contact; from a machine-learned potential, ±4 kJ/mol)

| partner | products | barrier (kJ/mol) | reaction energy (kJ/mol) |
|---|---|---|---|
| chloride | ClCCc1ccccc1.O=S([O-])Cl | 90 | -56 |
| methanethiolate | CS.O=S([O-])(Cl)=CCc1ccccc1 | 53 | -5 |
| methoxymethyl cation | C=O.C[O+]=S(=O)(Cl)CCc1ccccc1 | 222 | +41 |
| fluoride | F.O=S([O-])(Cl)=CCc1ccccc1 | 6 | +4 |
| borohydride | B.CCc1ccccc1.O=S([O-])Cl | 90 | -100 |